Calculated relative energies of isomers, kJ/mol (electronic energies, gas phase; best shapes found; machine-learned potential, ±2 kJ/mol)

| isomer | energy |
|---|---|
| C/N=C/C=C1/SC1N | 0 |
| CN=C=CC(=S)CN | 4 |
| C=NC1=CC1(S)CN | 158 |